Computed reactant, transition state and product (electronic energies, gas phase; from a machine-learned potential, ±2 kJ/mol)

CC1=NN(C)C=CC1 → CC1=CC=C[NH+](C)[N-]1 (hydrogen shift)

Reactant (Å):
C -1.9 1.1 -1.2
C -0.9 0.4 -0.3
N -0.1 -0.4 -0.9
N 0.9 -1.0 -0.1
C 1.9 -1.6 -0.9
C 1.3 -0.3 1.1
C 0.4 0.6 1.7
C -1.0 0.6 1.2
H -3.0 0.8 -0.9
H -1.8 0.8 -2.2
H -1.9 2.2 -1.1
H 2.5 -2.2 -0.2
H 1.5 -2.2 -1.6
H 2.5 -0.9 -1.4
H 2.3 -0.4 1.4
H 0.7 1.1 2.5
H -1.6 -0.2 1.6
H -1.5 1.6 1.4

Transition state (Å), 171 kJ/mol above it:
C -1.8 1.4 -1.2
C -0.9 0.6 -0.4
N 0.1 -0.1 -1.0
N 0.7 -0.8 0.0
C 1.5 -2.0 -0.5
C 1.4 0.0 1.0
C 0.5 0.8 1.6
C -0.9 0.5 1.0
H -2.8 1.2 -0.9
H -1.7 1.2 -2.3
H -1.7 2.5 -1.1
H 1.9 -2.5 0.3
H 0.8 -2.6 -1.1
H 2.3 -1.6 -1.1
H 2.5 -0.0 1.1
H 0.7 1.5 2.4
H -0.3 -0.9 0.7
H -1.7 0.9 1.5

Product (Å), at 121 kJ/mol:
C -1.9 1.3 -1.2
C -0.9 0.6 -0.3
N -0.0 -0.2 -0.9
N 0.7 -0.9 0.1
C 1.6 -1.9 -0.6
C 1.3 -0.1 1.1
C 0.4 0.8 1.7
C -0.9 0.9 1.1
H -2.9 1.1 -0.9
H -1.8 1.0 -2.2
H -1.8 2.4 -1.2
H 2.1 -2.5 0.2
H 1.0 -2.5 -1.3
H 2.3 -1.3 -1.1
H 2.4 -0.2 1.2
H 0.7 1.4 2.5
H -0.1 -1.4 0.6
H -1.6 1.5 1.5

Changing bonds at start, saddle and product (Å; atoms numbered as listed): C8-H17 1.10, 1.54, 2.48; N4-H17 3.11, 1.28, 1.03


CC(F)(/C=C/N)CS → C[C@@]1(F)CS[C@@H](N)C1

Reactant (Å):
C 1.6 0.1 1.4
C 0.7 0.6 0.2
F 0.8 2.0 0.2
C -0.7 0.2 0.5
C -1.6 0.2 -0.5
N -3.0 0.0 -0.3
C 1.3 0.1 -1.1
S 1.5 -1.7 -1.3
H 2.6 0.5 1.3
H 1.6 -0.9 1.5
H 1.2 0.6 2.3
H -1.0 -0.1 1.5
H -1.4 0.5 -1.5
H -3.5 -0.4 -1.1
H -3.2 -0.4 0.5
H 0.7 0.6 -1.9
H 2.3 0.5 -1.2
H 0.2 -1.9 -1.2

Transition state (Å), 153 kJ/mol above it:
C 1.7 0.2 1.3
C 0.7 0.5 0.2
F 0.5 1.9 0.2
C -0.6 -0.2 0.4
C -1.5 -0.0 -0.6
N -2.8 -0.1 -0.5
C 1.3 0.1 -1.2
S 1.0 -1.6 -1.5
H 2.6 0.8 1.2
H 2.0 -0.9 1.3
H 1.2 0.4 2.3
H -1.0 -0.2 1.4
H -1.2 0.1 -1.6
H -3.4 -0.0 -1.3
H -3.2 -0.3 0.4
H 0.8 0.8 -1.9
H 2.4 0.4 -1.2
H -0.2 -1.3 0.1

Product (Å), at -54 kJ/mol:
C 1.7 0.2 1.3
C 0.7 0.7 0.3
F 0.6 2.1 0.4
C -0.7 0.1 0.5
C -1.2 -0.4 -0.9
N -2.3 -1.3 -0.8
C 1.2 0.4 -1.1
S 0.3 -1.0 -1.7
H 2.6 0.8 1.2
H 1.9 -0.8 1.2
H 1.3 0.4 2.3
H -1.3 0.8 1.0
H -1.5 0.5 -1.4
H -3.1 -1.0 -1.3
H -2.5 -1.6 0.1
H 1.0 1.3 -1.7
H 2.3 0.2 -1.2
H -0.6 -0.8 1.1

Bond lengths, start to saddle to product (Å; atoms in order): S8-H18 1.34, 2.10, 2.95; C4-H18 2.79, 1.16, 1.09; C5-S8 3.69, 3.15, 1.84